Calculated barriers (electronic energies, gas phase; closed-shell steps only; ±1.7 kJ/mol)

CC(=O)O/C=C/C=C=O

| product | barrier (kJ/mol) |
|---|---|
| C=C=O.O=C=CCC=O | 288 |
| C=C=O.O=C=C/C=C/O | 312 |
| C=C(O)O/C=C/C=C=O | 331 |
| O=C1C=CCOC(=O)C1 | 339 |
| CC(=O)O/C=C/C#CO | 371 |